Calculated relative energies of isomers, kJ/mol (gas phase, electronic energies; best shapes found; ±2 kJ/mol)

| isomer | energy |
|---|---|
| NCC1CCCNC1 | 0 |
| CNCC1CCNC1 | 52 |
| C=CC(CN)CNC | 91 |
| CNCC/C=C/CN | 92 |